Calculated reactions, lowest barriers found (electronic energies, gas phase; products apart; closed-shell steps only; machine-learned potential, ±0.6 kcal/mol)

Reactions of COC(F)/C(C)=C\O

| product | barrier (kcal/mol) | reaction energy (kcal/mol) |
|---|---|---|
| CO/C=C(\C)C=O.F | 19.0 | 4.9 |
| C/C(C=O)=C\F.CO | 37.0 | 13.9 |
| CO[C@H](F)[C@H](C)C=O | 67.4 | -6.4 |
| C[C@]1(CO)CO[C@@H]1F | 106.0 | 3.4 |

---

Reactions of C[C@H]1C=C[C@@](N)(O)[C@@]1(O)CN

| product | barrier (kcal/mol) | reaction energy (kcal/mol) |
|---|---|---|
| C[C@H]1C=CC(=N)[C@@]1(O)CN.O | 52.7 | 11.1 |

---

Reactions of C=NCC(=O)C(C)O

| product | barrier (kcal/mol) | reaction energy (kcal/mol) |
|---|---|---|
| CC1OCNCC1=O | 53.3 | -8.3 |
| C#N.C=C(O)C(C)O | 53.5 | 12.1 |
| C[C@H](O)[C@H]1C=NCO1 | 56.8 | -3.8 |
| C=N/C=C(/O)C(C)O | 65.9 | 6.0 |
| C[C@H](O)[C@@H]1C=NCO1 | 67.5 | -3.9 |
| C=CC(=O)CN=C.O | 72.2 | 16.2 |
| C=NC/C(O)=C(/C)O | 77.0 | 9.7 |
| C.C=NCC(=O)C=O | 100.2 | 19.8 |

---

Reactions of C[Si@H]1[C@@H]2N[C@@]21C

| product | barrier (kcal/mol) | reaction energy (kcal/mol) |
|---|---|---|
| C/[SiH]=C(/C)C=N | 41.8 | -16.6 |
| C[Si-]1[C@@H]2[NH2+][C@@]21C | 49.7 | 26.9 |
| CC1=NC[SiH]1C | 55.4 | -31.3 |
| C[C@@H]1N=C[Si@@H]1C | 57.3 | -26.6 |

---

Reactions of CC(CF)C(=O)CO

| product | barrier (kcal/mol) | reaction energy (kcal/mol) |
|---|---|---|
| C[C@H](CF)[C@]1(O)CO1 | 57.4 | 18.8 |
| C=C(C)C(=O)CO.F | 60.1 | 9.3 |
| C/C(CF)=C(/O)CO | 70.1 | 11.9 |
| C[C@H]1[C@H](F)[C@]1(O)CO | 81.3 | 24.1 |
| C=CCF.O=CCO | 86.7 | 32.8 |
| C=O.CC(C=O)CF | 102.8 | 26.7 |

---

Reactions of C/N=C(\CCC(C)=O)N(C)C

| product | barrier (kcal/mol) | reaction energy (kcal/mol) |
|---|---|---|
| C=N[C@]1(N(C)C)CC[C@@H](C)O1 | 48.4 | 7.1 |
| C/N=C(\C/C=C(/C)O)N(C)C | 71.2 | 7.8 |

---

Reactions of C/C=C1/NCNC(C)=C1CC

| product | barrier (kcal/mol) | reaction energy (kcal/mol) |
|---|---|---|
| CCC1=C(CC)C(C)=NCN1 | 61.7 | -11.7 |

---

Reactions of N/C=C1\CCSC1

| product | barrier (kcal/mol) | reaction energy (kcal/mol) |
|---|---|---|
| C=C(C=N)CCS | 53.2 | 13.3 |
| C=C(CN)CC=S | 66.6 | 21.0 |
| N=CC1CCSC1 | 67.1 | -0.9 |
| C=C1C[S+]([CH2-])C1N | 68.1 | 64.1 |